Computed reactions, easiest found (gas phase, no zero-point energy; reactants and products apart)

Reactions of CO[C@]1(C#CN)C[C@H]1N(O)S
- CO[C@]1(C#CN)C[C@H]1N=S.O: barrier 39.4 ± 0.8 kcal/mol, reaction energy -13.1 ± 2.1 kcal/mol  (loss of water)

* * *

Reactions of C=CC(S)(S)Br.CPOCF
- CP(CCC(S)(S)Br)OCF: barrier 47.3 ± 2.1 kcal/mol, reaction energy -32.4 ± 0.8 kcal/mol  (addition)
- CCC(POCF)C(S)(S)Br: barrier 52.8 ± 0.8 kcal/mol, reaction energy -21.5 ± 0.8 kcal/mol
- CPCC(OCF)C(S)(S)Br: barrier 56.9 ± 0.8 kcal/mol, reaction energy -10.6 ± 0.8 kcal/mol